Computed reactions, easiest found (electronic energies, gas phase; products apart; closed-shell steps only; machine-learned potential)

From N=CCC#CCCl

| product | reaction energy (kJ/mol) | barrier (kJ/mol) |
|---|---|---|
| C=C=C(Cl)CC=N | 2 ± 2 | 239 ± 2 |
| N/C=C/C#CCCl | -13 ± 2 | 257 ± 2 |
| N/C=C\C#CCCl | -24 ± 2 | 268 ± 2 |
| C=C=C(C=N)CCl | -20 ± 2 | 296 ± 9 |
| C#N.CC#CCCl | 29 ± 2 | 410 ± 2 |

---

From CC1(C#N)CC=CC1=N

| product | reaction energy (kJ/mol) | barrier (kJ/mol) |
|---|---|---|
| CC(=C=N)C/C=C\C#N | 117 ± 3 | 205 ± 3 |
| C#N.CC1=CC=CC1=N | 117 ± 3 | 338 ± 9 |
| CC1(C#N)C=CC=C1N | 13 ± 3 | 374 ± 3 |
| CC(C#N)C/C=C\C#N | 7 ± 3 | 379 ± 3 |
| C=CCC(C)(C#N)C#N | 45 ± 3 | 436 ± 3 |

---

From N=C(N)[C@@]1(N)[C@@H]2N[C@@H]21

| product | reaction energy (kJ/mol) | barrier (kJ/mol) |
|---|---|---|
| N=C/C=C(/N)C(=N)N | -202 ± 2 | 111 ± 2 |
| [NH-]/C(N)=C(/N)C1C=[NH+]1 | 76 ± 9 | 139 ± 9 |
| N=C(N)C(=N)C1[CH-][NH2+]1 | 71 ± 2 | 175 ± 2 |

---

From CCC1(NC)CC=NCC1

| product | reaction energy (kJ/mol) | barrier (kJ/mol) |
|---|---|---|
| C=CNCC/C(CC)=N/C | 53 ± 3 | 190 ± 3 |
| CCC1=CC=NCC1.CN | 59 ± 3 | 228 ± 3 |
| C/N=C1\CC=NCC1.CC | 62 ± 3 | 342 ± 9 |
| CC/N=C\C/C(CC)=N\C | 59 ± 3 | 422 ± 3 |
| CC.CNC1=CCN=CC1 | 62 ± 3 | 433 ± 3 |
| CC/N=C\C/C(CC)=N/C | 58 ± 3 | 434 ± 3 |